Hydrogen shift, calculated (gas phase, electronic energies; closed-shell steps only; machine-learned potential, ±0.6 kcal/mol)

barrier, reaction energy in kcal/mol
C=NC#CC1CSCC1=O → C=NC#CC1=C([O-])C[SH+]C1: 55.4, 48.6
C=C(O)C1CNPNS1 → C=C(O)[C-]1C[NH2+]PNS1: 67.0, 44.2
C/C=C(/C)C1(C)ON[SiH2]1 → C/C=C(/C)C1(C)[OH+]N[SiH-]1: 70.1, 52.7
ClC1CN[SiH2]1 → Cl[C-]1C[NH2+][SiH2]1: 72.2, 50.7
C=C1OCCNS1 → C=C1O[CH-]C[NH2+]S1: 77.9, 73.9
C[C@H](S)[C@@H]1CO[C@H]1C → C[C@H](S)[C-]1C[OH+][C@H]1C: 85.9, 82.0